Isomers, calculated energies in kcal/mol (electronic energies, gas phase; best shapes found; from a machine-learned potential)

isomer,energy
FC1(F)COCP1Cl,0.0
FC1(F)COC(Cl)P1,16.2 ± 0.6
O=CPC(F)(F)CCl,20.1 ± 0.6
OCC(F)(F)/P=C\Cl,28.1 ± 0.6

---

isomer,energy
C[C@H]1CC[C@@H]([C@H](C)S)C1,0.0
CCC(C)CCC(C)=S,11.4 ± 0.6
CCC(C)C/C=C(/C)S,12.3 ± 0.6
CC[C@@H]1C[C@H]([C@H](C)S)C1,17.6 ± 0.6

---

isomer,energy
C[SiH]1OCC1=O,0.0
C[Si@H]1O[C@@H]1C=O,12.2 ± 0.4
C[Si@H]1O[C@H]1C=O,12.3 ± 0.4
C[SiH2]OC=C=O,13.2 ± 0.4
C[SiH2]C(=O)C=O,22.9 ± 0.4
C/[SiH]=C(/O)C=O,34.7 ± 0.4

---

isomer,energy
CN1CNC(=O)C(N)C1,0.0
CN1CC(N)N(C=O)C1,5.8 ± 0.6
CN1CN=C(O)C(N)C1,8.2 ± 0.6
CN(CCN)CN=C=O,12.5 ± 0.6
CN(C=N)CC(N)C=O,18.5 ± 0.6
C[NH+]1CN=C([O-])C(N)C1,35.7 ± 0.6
CN1C[NH2+]C([O-])=C(N)C1,41.3 ± 0.7

---

isomer,energy
CCC(C)(C)CC(C)(O)N=S,0.0
CCC(C)(C)C1[NH+]([S-])C1(C)O,4.7 ± 2.1
CCC(C)(C)CC1(O)C[NH+]1[S-],6.6 ± 2.1

---

isomer,energy
CC1(CCCl)SC1=O,0.0
C[C@]1(S)C(=O)C[C@H]1Cl,2.2 ± 0.6
CC(=S)CC(Cl)C=O,3.8 ± 0.6
C[C@]1(S)C[C@@H](Cl)C1=O,4.5 ± 0.6
C[C@]1(S)C[C@]1(Cl)C=O,12.8 ± 0.6
C[C@]12C[C@@H](Cl)[C@@]1(O)S2,13.2 ± 0.6
CC1(S)CC(Cl)=C1O,13.8 ± 0.6